Calculated relative energies of isomers, kcal/mol (electronic energies, gas phase; best shapes found; from a machine-learned potential, ±0.7 kcal/mol)

CC1=C2[C@H](C)[SiH2]O[C@@H]2NC1  0
CC1=C(C(C)[SiH3])C(=O)NC1  7
CC1=C(C(C)[SiH3])C(O)=NC1  19
C[C@@H]1CNC(=O)[C@@]12[SiH2][C@H]2C  22
C/C(=C\C(C)[SiH3])CN=C=O  27
C[C@@H]([SiH3])C1=C([O-])[NH+]=C[C@@H]1C  48

N=C(Cl)CC(=S)CCO  0
OC/C=C1\CC(Cl)NS1  4
C=C(CCO)S/N=C/Cl  17

CC(C)(Br)C1=NCCCO1  0
CC1COC(C)(C)C(Br)=N1  7
CC1(C)OCCCN=C1Br  16
CC(C)=C(Br)/N=C\CCO  26
C=C(C)/C(Br)=N\CCCO  26
C=CC/N=C(/Br)C(C)(C)O  28
CC1(C)C(Br)N1CCC=O  30
C=COC(C)(C)C(Br)N=C  34

C[C@]1(Cl)OC[C@@H](O)[C@]1(C)Cl  0
C[C@]1(Cl)[C@H](O)CO[C@@]1(C)Cl  2
C[C@@]1(Cl)[C@@H](Cl)CO[C@@H]1CO  8
C=C(Cl)[C@](C)(O)[C@@H](Cl)CO  18
C=C(Cl)[C@@](C)(Cl)[C@H](O)CO  19

C=C/C=C\CC=O  0
C=C/C=C\C(=C)O  2
C=C/C=C\C=C\O  2
C=C=C/C=C\CO  23
C#C/C=C/CCO  24
C=C=CCC1CO1  35

CC1=CCCC1(C)Cl  0
C=C(C)/C(C)=C(\C)Cl  19
C=C(Cl)/C(C)=C/CC  21
C=CC/C(C)=C(\C)Cl  22
C/C(Cl)=C(/C)C1CC1  28